Calculated reactions (gas phase, no zero-point energy; relative to separate molecules; ±3 kJ/mol)

CCC1=C[C:1](=[O:2])OC1=O.[BrH:3]>>CCC1=C[C:1]([OH:2])([Br:3])OC1=O
broken Br3–H4; formed C1–Br3, O2–H4
barrier 82 kJ/mol

CCC1=CC(=O)O[C:2]1=[O:1].[BrH:3]>>CCC1=CC(=O)O[C:2]1([OH:1])[Br:3]
broken Br3–H4; formed O1–H4, C2–Br3
barrier 90 kJ/mol

CCC1=C[C:2](=O)[O:1]C1=O.[BrH:3]>>CC/C(=C/[C:2](=O)[Br:3])C(=O)[OH:1]
broken O1–C2, Br3–H4; formed O1–H4, C2–Br3
barrier 128 kJ/mol

CC[C:2]1=[CH:1]C(=O)OC1=O.[BrH:3]>>CC[C:2]1([Br:3])C(=O)OC(=O)[CH2:1]1
broken Br3–H4; formed C1–H4, C2–Br3
barrier 170 kJ/mol

O=C1C=C(Cc2ccccc2)[C:2](=[O:1])O1.[BrH:3]>>O=C1C=C(Cc2ccccc2)[C:2]([OH:1])([Br:3])O1
broken Br3–H4; formed O1–H4, C2–Br3
barrier 92 kJ/mol